Calculated reaction energies (gas phase, electronic energies; products apart; from a machine-learned potential, ±0.5 kcal/mol)

# c1ccc(OC2COO2)cc1

| product | reaction energy (kcal/mol) |
|---|---|
| C=O.O=COc1ccccc1 | -64.3 |